Calculated relative energies of isomers, kcal/mol (gas phase, electronic energies; best shapes found; from a machine-learned potential, ±0.6 kcal/mol)

CC1=NC(C)(CBr)NC1  0.0
C=C1CNC(C)(CBr)N1  8.9
CC(=N)C/N=C(/C)CBr  14.9
C=C(CBr)NCC(C)=N  17.2
C=C(N)C/N=C(/C)CBr  18.6
C=C1C[NH2+]C(C)(CBr)[N-]1  44.7

NC/N=C1/C=CCCC1  0.0
NCNC1=C=CCCC1  39.0
[NH3+]C[N-]C1=C=CCCC1  77.4

C=C1C(C(C)(C)C=O)=CC1F  0.0
C=C=C(/C=C\F)C(C)(C)C=O  6.9
C#C/C(=C/CF)C(C)(C)C=O  11.3
C=C=C=CC(F)OC=C(C)C  25.6

O=C1BONC=C1S  0.0
BO/N=C/C(S)=C=O  22.9
O=CC(=S)C1BON1  24.4
O=C=C(S)C1BON1  29.4
SC1=C2OBONC12  29.5

C[Si]1(F)CCC/C1=C\N  0.0
C=C1CNCC[Si]1(C)F  11.2
C=C1CN[C@@H](C)[Si@]1(C)F  17.7
C=C1CN[C@@H](C)[Si@@]1(C)F  18.1
C=C[Si](C)(F)C(=C)CN  23.5
C=C[Si@@](C)(F)[C@]1(C)CN1  33.7
C=C1[C@@](C)(CN)[Si@@]1(C)F  50.2

FC1(Cl)CCCC1  0.0
C=C(Cl)CCCF  17.7
FC1(CCl)CCC1  18.6
FCC1(Cl)CCC1  21.0
CC/C=C(/Cl)CF  21.4
FC[C@@H]1CC[C@@H]1Cl  22.3

CC(=O)OCPO  0.0
CC(=O)OPCO  5.1
CC1(O)OCPO1  9.5
C=POC(C)(O)O  13.5
C=C(O)OCPO  29.2
C=C(O)OPCO  32.7

SC1(Br)CCNCC1  0.0
C=NCCC(C)(S)Br  16.2
CCNCCC(=S)Br  16.4

O=CCC1C(=O)OC([O-])=C1C(F)F  0.0
O=C1OC([O-])=C(C(F)F)C1/C=C/O  12.0
O=C1OC([O-])=C(C(F)F)C1C[C]O  48.0

C=NSC(=O)CC  0.0
C=NS/C(O)=C/C  14.0
C=CC1(O)SN1C  24.0